[1,5] shift of a group: 10 computed examples (electronic energies, gas phase; closed-shell steps only)

(reaction energy; kcal/mol)
O=NC(=O)/C=C1\CO1>>O=C1C=C([O-])C[N+]1=O  -36 ± 2
O=c1[nH]oc(Br)c1CCl>>O=C(Br)/C(CCl)=C1\NO1  31 ± 1
CNC1(OF)C=CC=N1>>CNC1C=CN=C1OF  4 ± 1
C=C(NN)/C(N)=C\OC>>CC/C(NN)=C(/N)C=O  -27 ± 1
CC1CCP1/C=C\C=O>>CC1CC/P=C/C=C\O1  36 ± 1
C=C(O)/C=C\CO>>C=C/C=C(/O)CO  -2 ± 1
C=NC#CC(C)[SiH3]>>CC=C=C=NC[SiH3]  3 ± 1
C=C1C=C(C)OC(C)C1>>CC(=O)C=C1CC(C)C1  13 ± 1
C/C=C/C(CC)=C(/C)CC#N>>C=C(C)/C(=C/C(C)C#N)CC  1 ± 1
CCC(C)N(C)C#CC=S>>CCC(C)SC=C=C=NC  -1 ± 1